Calculated relative energies of isomers, kJ/mol (electronic energies, gas phase; best shapes found; ±2 kJ/mol)

CC(=O)C(S)CBr < C[C@]1(O)S[C@H]1CBr < O/C(=C\CBr)CS < C=C(O)C(S)CBr
0, 29, 35, 48